Calculated start, saddle point and product (electronic energies, gas phase; from a machine-learned potential, ±3 kJ/mol)

C=C=C1OC(=O)SNC1O → CC#COC(=O)SNC=O

Reactant (Å):
C -0.83 2.67 0.24
C -0.40 1.48 -0.09
C 0.09 0.29 -0.32
O -0.04 -0.24 -1.60
C 0.00 -1.58 -1.87
O -0.04 -1.95 -3.00
S 0.20 -2.74 -0.56
N 0.10 -1.82 0.86
C 0.80 -0.54 0.72
O 0.86 0.10 1.95
H -1.81 2.82 0.66
H -0.21 3.55 0.07
H -0.87 -1.66 1.12
H 1.81 -0.78 0.38
H 0.26 0.85 1.95

Transition state (Å), 184 kJ/mol above it:
C -1.19 1.89 1.03
C -0.69 1.41 -0.17
C 0.06 0.52 -0.67
O 0.52 0.18 -1.88
C 0.76 -1.13 -2.25
O 1.12 -1.36 -3.36
S 0.68 -2.44 -1.07
N 0.11 -1.79 0.38
C 0.65 -0.53 0.79
O 0.26 -0.07 1.90
H -0.81 2.85 1.38
H -2.25 1.74 1.22
H -0.90 -1.82 0.47
H 1.71 -0.45 0.52
H -0.57 0.99 1.66

Product (Å), at +26 kJ/mol:
C -1.39 1.91 1.02
C -0.79 1.29 -0.16
C -0.26 0.72 -1.08
O 0.32 0.29 -2.19
C 0.75 -0.99 -2.37
O 1.15 -1.32 -3.44
S 0.78 -2.26 -1.12
N 0.27 -1.68 0.36
C 1.09 -1.01 1.23
O 0.68 -0.49 2.24
H -1.08 2.95 1.09
H -2.47 1.87 0.97
H -0.72 -1.62 0.54
H 2.15 -1.03 0.92
H -1.06 1.39 1.92

Changing bonds at start, saddle and product (Å; atoms numbered as listed): C3-C9 1.51, 1.89, 3.19; O10-H15 0.96, 1.36, 2.58; C1-H15 2.72, 1.26, 1.09


C=C1CCCC1(S)C#N → C[C@]12CCC[C@@]1(C#N)S2

Reactant (Å):
C 1.25 1.26 1.22
C 0.72 0.41 0.34
C 1.04 0.26 -1.12
C -0.35 0.17 -1.73
C -1.14 -0.72 -0.76
C -0.45 -0.52 0.63
S 0.14 -2.16 1.18
C -1.36 0.04 1.63
N -2.06 0.49 2.43
H 2.07 1.91 0.93
H 0.88 1.33 2.23
H 1.64 1.09 -1.49
H 1.59 -0.67 -1.29
H -0.80 1.16 -1.77
H -0.36 -0.24 -2.74
H -1.06 -1.77 -1.04
H -2.19 -0.47 -0.71
H 0.76 -1.74 2.28

Transition state (Å), 216 kJ/mol above it:
C 1.41 0.69 1.45
C 0.63 0.32 0.36
C 0.96 0.31 -1.10
C -0.41 0.13 -1.77
C -1.26 -0.69 -0.78
C -0.61 -0.46 0.60
S 0.25 -2.00 1.21
C -1.49 0.10 1.61
N -2.17 0.59 2.41
H 2.40 1.10 1.28
H 0.89 1.03 2.34
H 1.48 1.21 -1.39
H 1.62 -0.54 -1.29
H -0.87 1.11 -1.91
H -0.33 -0.35 -2.74
H -1.23 -1.76 -1.00
H -2.30 -0.38 -0.78
H 1.36 -0.58 1.72

Product (Å), at -27 kJ/mol:
C 1.42 0.72 1.40
C 0.74 -0.17 0.41
C 0.94 0.10 -1.09
C -0.47 0.15 -1.69
C -1.40 -0.64 -0.75
C -0.67 -0.63 0.60
S 0.58 -1.94 0.84
C -1.40 -0.23 1.77
N -1.99 0.13 2.70
H 2.50 0.63 1.32
H 1.15 1.76 1.21
H 1.47 1.04 -1.22
H 1.54 -0.69 -1.54
H -0.80 1.19 -1.71
H -0.50 -0.22 -2.71
H -1.55 -1.66 -1.08
H -2.38 -0.17 -0.65
H 1.13 0.47 2.42

Bond lengths, start to saddle to product (Å; atoms in order): S7-H18 1.34, 1.87, 2.92; C1-H18 3.22, 1.30, 1.09; C2-S7 2.77, 2.50, 1.82